Isomers by computed energy, kJ/mol (electronic energies, gas phase; best shapes found; machine-learned potential, ±3 kJ/mol)

CN(C)C1(C)C=CCC1 < C=C[C@]1(C)[C@H](C)CN1C < C=CC(C)(C=C)N(C)C < C[C@H]1C=C[C@]1(C)N(C)C
0, 63, 84, 98

O=C1CC(Oc2ccccc2)CO1 < C=C(CC(=O)O)Oc1ccccc1 < O=C1C[C@H]2OC3=CCC=C[C@H]3[C@H]2O1
0, 17, 55

O=C1OCCC1CCO < O[C@@]12OCC[C@@H]1CCO2 < C=CC(CCO)C(=O)O < O=CCC(C=O)CCO
0, 21, 43, 94

C=C(CC)C(=N)CCS < C=C(CC)C1(N)CCS1 < CC/C(C)=C(\N)CC=S
0, 15, 16

CP(C)[C@H]1C(=O)OC[C@H]1N < CP(C)C1=C(O)OCC1N < CP(C)[C@@H](C=O)[C@H](N)C=O < CP(C)OCC(N)C=C=O < CP(C)/C=C(\O)OCC=N
0, 72, 93, 95, 141

C=C1COCB1CC < CC[B-]1=C(C)C[O+]=C1 < CCB[C@]12CO[C@@H]1C2
0, 23, 128